Computed activation energies (gas phase, no zero-point energy; relative to separate molecules; ±0.03 eV)

Reactions of CC(=O)c1ccco1.Cl

| product | barrier (eV) | kind |
|---|---|---|
| CC(O)(Cl)c1ccco1 | 1.03 | addition |
| CC(=O)C1(Cl)C=CCO1 | 1.37 | addition |
| CC(=O)[C@@H]1OC=C[C@H]1Cl | 1.72 | addition |
| CC(=O)C1=CCC(Cl)O1 | 1.77 | addition |
| C.O=C(Cl)c1ccco1 | 2.71 |  |

---

Reactions of C=NOC(C)O.OC1=C2CC12O

| product | barrier (eV) | kind |
|---|---|---|
| C=NOC(C)O.O=C1CC=C1O | 0.82 |  |